Computed activation energies (gas phase, no zero-point energy)

CP1CC(=O)N1
* C=PC.N=C=O, barrier 54.0 ± 0.4 kcal/mol  (retro-[2+2] cycloaddition)
* CP12=NC1(O)C2, barrier 56.9 ± 0.4 kcal/mol
* C=C([O-])/[NH+]=P\C, barrier 57.9 ± 2.1 kcal/mol  (ring opening)
* C=PCC(=N)O, barrier 64.1 ± 0.4 kcal/mol
* C=PCC(N)=O, barrier 65.6 ± 0.4 kcal/mol
* C=PNC(=C)O, barrier 67.0 ± 0.4 kcal/mol
* CP12=CC1(O)N2, barrier 78.6 ± 0.4 kcal/mol
* CP(N)C=C=O, barrier 79.2 ± 0.4 kcal/mol